Calculated relative energies of isomers, kcal/mol (gas phase, electronic energies; best shapes found; from a machine-learned potential, ±0.6 kcal/mol)

| isomer | energy |
|---|---|
| C=C(C)CC(C)(C)Br | 0.0 |
| C=C(C)C(Br)C(C)C | 0.2 |
| C=C(C)CC(C)CBr | 2.2 |
| CC1(C)CC(C)(Br)C1 | 2.5 |

---

| isomer | energy |
|---|---|
| c1ccc(Cc2cnc[nH]2)cc1 | 0.0 |
| C1=NC/C(=C/c2ccccc2)N1 | 15.5 |
| C1=NC=NC1Cc1ccccc1 | 17.4 |